Easiest reactions found, calculated (electronic energies, gas phase; closed-shell steps only; ±0.7 kcal/mol)

reaction, barrier, reaction energy (kcal/mol)
B[C@]1(O)C[C@H]1CC(=C)CC>>B=C(O)C(C)CC(=C)CC  34  20
B[C@]1(O)C[C@H]1CC(=C)CC>>B/C(O)=C(\C)CC(=C)CC  60  -14
C#C[C@H]1C[C@H]1CCl>>C#C/C=C/CCCl  61  -7